Calculated reaction path (electronic energies, gas phase; ±0.7 kcal/mol)

CC(=O)c1cccnc1P(C)(C)=O → C=C1OP(C)(C)(O)c2ncccc21

25
reactant, positions in Å
C -1.68 1.78 -0.15
C -2.77 1.24 0.51
C -2.65 -0.03 1.07
N -1.55 -0.77 0.97
C -0.50 -0.24 0.33
C -0.51 1.04 -0.23
P 0.96 -1.31 0.08
C 2.02 -1.00 1.50
C 0.34 -2.98 0.28
O 1.59 -1.03 -1.23
C 0.73 1.66 -0.82
C 0.77 1.89 -2.30
O 1.64 1.97 -0.07
H -1.74 2.77 -0.59
H -3.70 1.79 0.60
H -3.48 -0.48 1.61
H 1.47 -1.17 2.43
H 2.88 -1.67 1.46
H 2.36 0.03 1.46
H -0.36 -3.19 -0.52
H -0.16 -3.09 1.24
H 1.19 -3.66 0.21
H -0.17 2.34 -2.64
H 0.87 0.92 -2.77
H 1.61 2.52 -2.55

25
transition state, 35.4 kcal/mol above the reactant
C -1.85 1.85 -0.20
C -2.90 1.26 0.48
C -2.73 0.01 1.06
N -1.59 -0.69 0.97
C -0.59 -0.09 0.33
C -0.64 1.17 -0.27
P 0.91 -1.08 0.13
C 2.13 -0.82 1.40
C 0.40 -2.78 0.24
O 1.49 -0.92 -1.31
C 0.66 1.67 -0.84
C 0.78 1.79 -2.21
O 1.58 1.69 0.04
H -1.95 2.82 -0.67
H -3.86 1.76 0.58
H -3.54 -0.47 1.61
H 1.65 -0.93 2.37
H 2.91 -1.58 1.29
H 2.53 0.18 1.28
H -0.37 -2.98 -0.50
H -0.01 -2.98 1.23
H 1.26 -3.42 0.05
H -0.11 1.75 -2.82
H 1.31 -0.01 -1.73
H 1.70 2.16 -2.63

25
product, 17.0 kcal/mol relative to the reactant
C -2.03 1.61 -0.45
C -3.08 0.92 0.13
C -2.84 -0.35 0.66
N -1.65 -0.95 0.64
C -0.65 -0.27 0.07
C -0.78 1.00 -0.48
P 1.03 -0.99 -0.01
C 2.15 -0.48 1.33
C 0.62 -2.63 0.70
O 1.69 -1.69 -1.30
C 0.47 1.51 -1.05
C 0.63 2.71 -1.61
O 1.45 0.60 -0.92
H -2.18 2.60 -0.88
H -4.07 1.35 0.17
H -3.65 -0.90 1.12
H 1.56 -0.42 2.24
H 2.89 -1.27 1.46
H 2.63 0.47 1.12
H -0.11 -3.14 0.07
H 0.19 -2.53 1.69
H 1.52 -3.23 0.74
H -0.20 3.40 -1.68
H 1.97 -0.99 -1.91
H 1.59 3.01 -2.00

Bond lengths, start to saddle to product (Å; atoms in order): C12–H24 1.09, 1.94, 3.95; P7–O13 3.35, 2.85, 1.88; O10–H24 2.58, 1.02, 0.96


CC/C(=C/C=N)ON → CCC(=C=CN)ON ([1,3] hydrogen shift)

18
reactant, positions in Å
C 1.77 -1.02 -1.25
C 0.59 -1.35 -0.35
C -0.13 -0.15 0.18
C 0.15 1.13 -0.15
C -0.57 2.28 0.37
N -0.23 3.46 0.03
O -1.11 -0.34 1.12
N -1.62 -1.69 1.14
H 2.24 -1.94 -1.58
H 1.46 -0.46 -2.13
H 2.52 -0.43 -0.72
H 0.92 -1.95 0.50
H -0.12 -1.97 -0.88
H 0.97 1.34 -0.82
H -1.41 2.08 1.04
H -0.84 4.14 0.48
H -2.61 -1.56 0.95
H -1.55 -1.94 2.12

18
transition state, 67.6 kcal/mol above the reactant
C 1.75 -1.01 -1.24
C 0.58 -1.40 -0.35
C -0.16 -0.23 0.20
C 0.10 1.06 -0.11
C -0.64 2.16 0.42
N -0.07 3.23 -0.07
O -1.16 -0.48 1.14
N -1.59 -1.85 1.16
H 2.25 -1.91 -1.61
H 1.41 -0.42 -2.08
H 2.47 -0.41 -0.69
H 0.91 -2.02 0.49
H -0.12 -2.03 -0.90
H 0.70 2.43 -0.64
H -1.50 2.20 1.08
H -0.38 4.17 0.12
H -2.59 -1.77 0.97
H -1.52 -2.09 2.15

18
product, 20.9 kcal/mol relative to the reactant
C 1.22 -0.91 -1.47
C 0.52 -1.41 -0.22
C -0.28 -0.34 0.47
C -0.46 0.88 0.02
C -0.55 2.09 -0.47
N 0.38 3.13 -0.26
O -0.76 -0.64 1.74
N -1.33 -1.96 1.77
H 1.78 -1.73 -1.93
H 0.50 -0.55 -2.20
H 1.91 -0.10 -1.25
H 1.24 -1.80 0.50
H -0.15 -2.24 -0.46
H 0.97 2.98 0.54
H -1.35 2.35 -1.14
H -0.05 4.04 -0.23
H -2.29 -1.80 2.03
H -0.89 -2.38 2.59

Bond lengths, start to saddle to product (Å; atoms in order): C4–H14 1.08, 1.59, 2.59; N6–H14 2.58, 1.24, 1.01